Computed activation energies (electronic energies, gas phase; relative to separate molecules; ±0.5 kcal/mol)

C#[N+][O-].CCCBr

| product | barrier (kcal/mol) | kind |
|---|---|---|
| O/N=C\CCCBr | 46.5 | addition |
| CCCO/N=C\Br | 49.7 |  |
| CC(/C=N\O)CBr | 50.1 | addition |